Calculated relative energies of isomers, kcal/mol (electronic energies, gas phase; best shapes found; from a machine-learned potential, ±0.6 kcal/mol)

C=NC(=N)C(C)=N < C=C1NN/C1=N/C < C=NC1=C(C)NN1 < C=N[C-]1[NH+]=NC1C
0.0, 35.9, 40.4, 54.6

C=C(N)C(=N)CCl < C=C/N=C(\N)CCl < C=C/N=C(/N)CCl < C=C1NC1(N)CCl
0.0, 1.1, 2.8, 29.6

C=NC1(CC)COCS1 < CCC1=NCSCOC1 < CC/C(COC=S)=N/C < C=[N+]1COCC1([S-])CC
0.0, 2.1, 4.7, 24.7

CC(=O)C(C)Cl < CC(Cl)CC=O < C[C@H](Cl)[C@H]1CO1
0.0, 4.5, 26.4

CS/C(=C\C(C)=O)CC(C)=O < CSC(=C=C(C)O)CC(C)=O < CSC1=C=C(C)OC(C)(O)C1
0.0, 20.2, 35.0

CO/C=C/COP(C)F < COP1(C)=CC(F)CO1 < CO[C@H]1[C@@H](F)COP1C < CO[C@H](PC)[C@@H](F)C=O < C=P[C@@H](OC)[C@@H](F)CO
0.0, 4.4, 20.1, 40.3, 50.0

C=N/C=C\C=C=O < C/N=C/C=C=C=O < C/N=C1/CC1=C=O < CN=C=CC#CO
0.0, 16.1, 27.3, 40.6

CC(C)N(C)C(N)=O < CCCN(C)C(N)=O < CC(C)N(C)C(=N)O < CC(C)[NH+](C)C(=N)[O-] < C[C@H]1C[C@@](N)(O)N1C
0.0, 1.3, 15.3, 25.9, 28.9

CCC(=O)C(=S)C(C)=O < CCC(=O)OC(C)=C=S < CC#CSOC(=O)CC
0.0, 8.5, 25.8

C=C(S)C(=O)C#N < CC(=S)C(=O)C#N < C=C1SC1(O)C#N
0.0, 1.2, 19.3